Isomers by computed energy, kcal/mol (gas phase, no zero-point energy; best shapes found; ±0.6 kcal/mol)

| isomer | energy |
|---|---|
| C[C@@H]1[C@@H](Br)NC[C@@]1(C)F | 0 |
| C[C@H]1NC[C@@](C)(F)[C@H]1Br | 5 |
| C[C@H](Br)[C@H]1NC[C@@]1(C)F | 20 |
| C[C@H](Br)[C@H](F)[C@]1(C)CN1 | 28 |

---

| isomer | energy |
|---|---|
| NC1=NCCCC1=O | 0 |
| N=C1NCCCC1=O | 3 |
| NC1=NCCC=C1O | 10 |
| NC1=C(O)CCC=N1 | 15 |
| C=CC/N=C(/N)C=O | 31 |
| C=CC(=O)C(N)N=C | 35 |
| N=C1N2CCCC12O | 41 |

---

| isomer | energy |
|---|---|
| OC(=S)C1=CNCOC12CC2 | 0 |
| OC(=S)[C@H]1C2=[O+][CH-]N[C@H]1CC2 | 31 |
| OC(=S)C1=C2CCC1NCO2 | 40 |

---

| isomer | energy |
|---|---|
| N/C(=C\C=S)CCF | 0 |
| C=C1SC1(N)CCF | 21 |
| N/C(CCF)=C1\CS1 | 22 |
| NC1=C(CS)C1CF | 46 |